Isomers, calculated energies in kcal/mol (gas phase, no zero-point energy; best shapes found; machine-learned potential, ±0.6 kcal/mol)

O=C1CN(S)C(O)=C1O < Oc1cn(S)c(O)c1O < O=C1C[NH+](S)C([O-])=C1O < OC(=N\S)/C(O)=C1\CO1
0.0, 12.2, 14.1, 41.8

---

C=N/C(Br)=C1\CPCO1 < C=PC/N=C(/Br)C(C)=O < C=C1OCPCN=C1Br < CC1=C(Br)N=CPCO1 < C=PC/N=C(/Br)C(=C)O < C=C1OC2PC[NH+]2[C-]1Br
0.0, 5.8, 7.7, 9.0, 15.6, 57.7

---

C=C(F)SC1(C=O)CN1 < FC(=S)CC1=CONC1 < C=C(F)SC1=CONC1
0.0, 13.6, 23.2

---

CC(=O)Cc1cccc(Cl)c1 < C/C(O)=C\c1cccc(Cl)c1 < O=C1CC2=CCC=C(Cl)C2C1
0.0, 8.7, 17.5

---

CCC1=NC1=S < CS[C]C1=NC1 < C=[S+]/[C-]=C1/CN1
0.0, 47.5, 64.3

---

CP(C)CC1=NC=CCCO1 < CP(C)CC(=O)/N=C\C1CC1 < CP(C)C/C(O)=N/C=C1CC1
0.0, 4.8, 23.0